Addition, calculated barrier and reaction energy (electronic energies, gas phase; relative to separate molecules; closed-shell steps only; machine-learned potential)

barrier, reaction energy in kJ/mol
C/N=C/B(O)O.C=P(C)(C)C → C/N=C/B(O)OP(C)(C)(C)C: -29 ± 3, -104 ± 3
C/N=C/c1ccco1.F → CN/C=C1/OC=CC1F: 113 ± 3, 48 ± 3
C=CC(=C)C.C=NCO → C=CC(C)CC/N=C\O: 122 ± 3, -124 ± 3
C=CN(C)C.C=NCC(F)(F)F → CC(C/N=C/C(F)(F)F)N(C)C: 131 ± 4, -75 ± 4
C/N=C/CF.C=CC=C → C=C[C@H](C)[C@@H](CF)N=C: 139 ± 3, -85 ± 3
C=NC.C=[N+]=[N-] → C=[N+](C)CN=[N-]: 141 ± 2, 79 ± 9
C=COC.C=NCCC#N → COCCC/N=C/CC#N: 150 ± 3, -91 ± 3
C=NCCOC.P → COCCNCP: 159 ± 2, -76 ± 2
C/C(Cl)=C(/Br)N1OS1.C=C(CN)N=N → C=C(CN)N(N)C(Br)(C(=C)Cl)N1OS1: 170 ± 10, -25 ± 4
C1=CCC=C1.C=NC → CN(C)C1C=CC=C1: 175 ± 3, -50 ± 2
C=NC[N+](=O)[O-].O → O=[N+]([O-])CNCO: 184 ± 2, -74 ± 2
C=CC(=C)OC.C=NCO → C=C[C@](C)(OC)[C@@H](O)N=C: 186 ± 9, -88 ± 3
C/N=C/CCl.O=CO → C=NC(CCl)OCO: 211 ± 2, 38 ± 2
C1=CCC=C1.C=NCN(C)C → CN(C)C/N=C\C1C=CCC1: 269 ± 4, -87 ± 3
C=NC.O=P(O)(O)O → C=NCO[PH](O)(O)O: 278 ± 3, 152 ± 2